Computed reactions, easiest found (gas phase, electronic energies; reactants and products apart; closed-shell steps only; machine-learned potential)

FC1N=N[C]S1
→ F/C=N/N=C=S: activation energy 8.8 ± 0.6 kcal/mol, reaction energy -54.6 ± 0.4 kcal/mol  (ring opening)
→ FC1[C]S1.N#N: activation energy 46.9 ± 0.4 kcal/mol, reaction energy -41.5 ± 0.4 kcal/mol  (loss of nitrogen)

C=C(OC)[SiH2]CNO
→ C=C(OC)[SiH2]O.C=N: activation energy 29.2 ± 0.6 kcal/mol, reaction energy -45.2 ± 0.6 kcal/mol
→ COC1(C)ONC[SiH2]1: activation energy 48.3 ± 0.6 kcal/mol, reaction energy -8.6 ± 0.6 kcal/mol
→ C=C(OC)[SiH2]C=N.O: activation energy 57.5 ± 0.6 kcal/mol, reaction energy -20.9 ± 0.6 kcal/mol  (loss of water)
→ C=C[SiH](CNO)OC: activation energy 66.4 ± 0.6 kcal/mol, reaction energy -35.9 ± 0.6 kcal/mol

C#CC(N=C)C(C)=O
→ C#N.C=C=CC(C)=O: activation energy 40.4 ± 0.6 kcal/mol, reaction energy -5.5 ± 0.6 kcal/mol  (loss of hydrogen cyanide)
→ C#C/C=C(\C)O.C#N: activation energy 47.4 ± 0.6 kcal/mol, reaction energy 4.2 ± 0.6 kcal/mol  (loss of hydrogen cyanide)
→ C#CC1=NCOC1C: activation energy 56.4 ± 0.6 kcal/mol, reaction energy -8.0 ± 0.6 kcal/mol
→ C#C/C(N=C)=C(/C)O: activation energy 60.2 ± 0.6 kcal/mol, reaction energy -3.6 ± 0.6 kcal/mol  ([1,3] hydrogen shift)
→ CC(=O)C1=NCC=C1: activation energy 61.0 ± 0.6 kcal/mol, reaction energy -46.5 ± 0.6 kcal/mol
→ C=NC1=C=COC1C: activation energy 61.8 ± 0.6 kcal/mol, reaction energy 27.4 ± 0.6 kcal/mol
→ C=C=CN=C.C=C=O: activation energy 65.1 ± 0.6 kcal/mol, reaction energy 24.1 ± 0.6 kcal/mol  (loss of ketene)
→ C=C=C(N=C)C(C)=O: activation energy 79.7 ± 0.6 kcal/mol, reaction energy -5.3 ± 0.6 kcal/mol  ([1,3] hydrogen shift)

CC1C=CN1C=O
→ C/C=C/C=N/C=O: activation energy 31.9 ± 0.5 kcal/mol, reaction energy -11.4 ± 0.5 kcal/mol  (ring opening)
→ C/C=C\C=N/C=O: activation energy 44.7 ± 0.5 kcal/mol, reaction energy -8.8 ± 0.5 kcal/mol  (ring opening)
→ CC1=[N+](C=O)[CH-]C1: activation energy 60.5 ± 0.5 kcal/mol, reaction energy 40.5 ± 0.5 kcal/mol  ([1,2] hydrogen shift)
→ CC1=CC2OCN12: activation energy 81.3 ± 0.5 kcal/mol, reaction energy 32.6 ± 0.5 kcal/mol

C#COC#CC(=O)CC
→ C#COC=C=C=O.C=C: activation energy 45.7 ± 0.4 kcal/mol, reaction energy 10.5 ± 0.4 kcal/mol  (loss of ethylene)
→ C#COC(=C=C=O)CC: activation energy 71.7 ± 0.4 kcal/mol, reaction energy -22.4 ± 0.4 kcal/mol  ([1,5] shift of a group)

CC#CCCF.Cc1ncc(F)o1
→ C=C=C(CCF)[C@H]1N=C(C)O[C@@H]1F: activation energy 41.5 ± 0.9 kcal/mol, reaction energy -20.7 ± 0.9 kcal/mol  (addition)
→ CC#CC[C@H]1[C@@H]2N=C(C)O[C@]12F.F: activation energy 71.5 ± 0.9 kcal/mol, reaction energy 5.6 ± 0.9 kcal/mol

C[C@H]1[C@H](CO)COCN1N
→ C=C1COCN(N)C1C.O: activation energy 72.5 ± 0.7 kcal/mol, reaction energy 11.1 ± 0.7 kcal/mol  (loss of water)
→ C=O.CC1CCOCN1N: activation energy 92.9 ± 0.7 kcal/mol, reaction energy 20.3 ± 0.7 kcal/mol  (loss of formaldehyde)
→ C.NN1C=C(CO)COC1: activation energy 111.5 ± 0.7 kcal/mol, reaction energy 19.7 ± 0.7 kcal/mol  (loss of methane)

CCC(O)(F)/C=C(\Cl)NC
→ CCC(=O)/C=C(\Cl)NC.F: activation energy 37.7 ± 0.7 kcal/mol, reaction energy 5.0 ± 0.7 kcal/mol  (loss of hydrogen fluoride)
→ CCC(O)(F)C=C=NC.Cl: activation energy 40.5 ± 0.7 kcal/mol, reaction energy 20.3 ± 0.7 kcal/mol  (loss of hydrogen chloride)
→ CCC(O)=C=C(Cl)NC.F: activation energy 57.7 ± 0.7 kcal/mol, reaction energy 31.5 ± 0.7 kcal/mol  (loss of hydrogen fluoride)
→ CCC(O)(F)C/C(Cl)=N/C: activation energy 57.9 ± 0.7 kcal/mol, reaction energy -13.4 ± 0.7 kcal/mol  ([1,3] hydrogen shift)
→ C=C(Cl)NC.CCC(=O)F: activation energy 60.9 ± 0.7 kcal/mol, reaction energy 5.9 ± 0.7 kcal/mol
→ CC.CN/C(Cl)=C/C(=O)F: activation energy 88.0 ± 0.7 kcal/mol, reaction energy 0.5 ± 0.7 kcal/mol  (loss of ethane)